Calculated relative energies of isomers, kcal/mol (gas phase, electronic energies; best shapes found; machine-learned potential)

COC1(C)NCNC1=S < COC1(C)NCN=C1S < COC(C)(C=S)NC=N < COC1(C)[NH2+]CN=C1[S-] < CO[C@]1(C)N2CN[C@@]21S
0, 7 ± 1, 20 ± 1, 30 ± 1, 51 ± 1

C=C=[BH-]C#[S+] < B1C#CCS1 < B1C2=C1SC2 < B1C#CSC1 < [BH-]1=C2[S+]=CC12
0, 1 ± 1, 13 ± 1, 20 ± 1, 26 ± 1

S=C1CCC2=CC2=N1 < S=C=NC1=CC12CC2 < S=C1N=C=CC12CC2
0, 8 ± 1, 22 ± 2

CCN1C[C@](C)(N)C[C@@H]1C < CCN(/C=C(/C)N)C(C)C < CC[NH+](/C=C(/C)[NH-])C(C)C
0, 12 ± 1, 38 ± 1

CCSC1=CC(=O)C1CC < CCCC(=O)C#CSCC < CC/C=C(\O)C#CSCC < CC/C=C(\O)C1=C(CC)S1 < CCSC=C=C(O)C1CC1
0, 15 ± 1, 24 ± 1, 32 ± 1, 33 ± 1

CSCC(=O)CS < COC(=S)CSC < CSCC(=S)CO < CS/C=C(/S)CO < CSCC1(S)CO1 < CSC1(S)COC1
0, 7 ± 1, 10 ± 1, 14 ± 1, 27 ± 1, 28 ± 1